Computed reactions and their energies (electronic energies, gas phase; reactants and products apart; closed-shell steps only; machine-learned potential, ±2 kJ/mol)

C[N+](C)=CC(=N)[O-]
* CN(C)C1NC1=O, ΔE 31 kJ/mol  (ring closure (ring of 3))
* N=C=O.[CH]N(C)C, ΔE 95 kJ/mol  (dissociation)
* C[N+](C)=C=C(N)[O-], ΔE 2 kJ/mol  ([1,3] hydrogen shift)
* CN(C)[C]C(=N)O, ΔE 59 kJ/mol  ([1,3] hydrogen shift)
* C/N=C/C(=N)OC, ΔE -58 kJ/mol  ([1,4] shift of a group)
* CN(C)C1N=C1O, ΔE 59 kJ/mol


CC(C)(C)/C=C/C#N.F
* CC(C)(C)CC(F)C#N, ΔE -22 kJ/mol  (addition)


Cl.N#C/C=C/C1CO1
* N=C(Cl)/C=C/C1CO1, ΔE -22 kJ/mol  (addition)
* N#CC[C@H](Cl)[C@H]1CO1, ΔE -69 kJ/mol  (addition)
* N#CC[C@H](Cl)[C@@H]1CO1, ΔE -64 kJ/mol  (addition)
* N#C[C@H](Cl)C[C@@H]1CO1, ΔE -52 kJ/mol  (addition)


C=C=C1COC(CO)(OC)O1
* C=CC(=O)CO/C(=C/O)OC, ΔE -12 kJ/mol
* C=C=C(O)CO/C(=C/O)OC, ΔE 89 kJ/mol
* C=C=CC=O.COC(=O)CO, ΔE -31 kJ/mol